[R]CC=C=C ([1,3] hydrogen shift): computed barriers against R (gas phase, no zero-point energy; closed-shell steps only; lowest routes found; machine-learned potential)

R = 2-thienyl: C=C=CCc1cccs1 → C=C/C=C/c1cccs1

| R | barrier (kcal/mol) | reaction energy (kcal/mol) |
|---|---|---|
| 2-thienyl | 63.8 ± 0.6 | -19.3 ± 0.7 |
| 2-furyl | 64.1 ± 0.4 | -19.5 ± 0.4 |
| vinyl | 64.6 ± 0.3 | -20.0 ± 0.2 |
| fluoro | 65.1 ± 0.3 | -14.7 ± 0.4 |
| chloro | 66.3 ± 0.3 | -14.3 ± 0.4 |
| bromo | 67.1 ± 0.3 | -12.9 ± 0.4 |
| cyano | 68.0 ± 0.4 | -17.0 ± 0.4 |
| methyl | 69.7 ± 0.2 | -15.2 ± 0.2 |
| aminomethyl | 71.6 ± 0.4 | -14.4 ± 0.4 |
| H | 72.5 ± 0.2 | -12.8 ± 0.2 |
| trifluoromethyl | 73.1 ± 0.6 | -12.3 ± 0.6 |
| difluoromethyl | 73.5 ± 0.5 | -12.9 ± 0.5 |